Computed reactant, transition state and product (electronic energies, gas phase; ±0.8 kcal/mol)

CN(C)[C@H]1[C@@H]2[C@H](c3cccs3)[C@@H]21 → CN(C)C1=CC1/C=C1\CC=CS1

Start (Å)
C 1.15 0.70 0.59
C -0.26 0.23 0.70
C 0.86 -0.78 0.74
C 1.65 -0.27 -0.42
N -1.05 0.54 1.85
C -2.32 -0.17 1.82
C -0.39 0.34 3.13
C 1.12 -0.27 -1.81
C 0.62 0.79 -2.52
C 0.21 0.43 -3.83
C 0.42 -0.89 -4.10
S 1.10 -1.71 -2.76
H 1.71 1.33 1.25
H -0.87 0.26 -0.20
H 1.18 -1.43 1.53
H 2.72 -0.48 -0.35
H -2.95 0.20 2.62
H -2.19 -1.25 1.94
H -2.82 0.02 0.87
H -0.23 -0.72 3.36
H 0.57 0.85 3.15
H -1.02 0.77 3.91
H 0.54 1.78 -2.10
H -0.22 1.12 -4.54
H 0.20 -1.43 -5.01

Saddle point (Å), 63.1 kcal/mol above the start
C 1.56 -0.17 0.87
C 0.03 -0.13 0.76
C 0.63 -1.25 1.27
C 2.20 -0.66 -0.39
N -0.92 0.84 1.23
C -2.26 0.29 1.15
C -0.61 1.28 2.58
C 1.57 -0.48 -1.58
C 0.38 0.35 -1.69
C -0.29 0.09 -2.95
C 0.33 -0.83 -3.71
S 1.78 -1.47 -3.01
H 2.10 0.42 1.60
H -0.22 -0.14 -0.51
H 0.60 -2.29 1.54
H 3.02 -1.36 -0.29
H -2.98 1.06 1.43
H -2.39 -0.58 1.81
H -2.47 -0.02 0.13
H -0.68 0.46 3.31
H 0.40 1.69 2.61
H -1.31 2.07 2.86
H 0.40 1.36 -1.29
H -1.19 0.61 -3.26
H 0.03 -1.16 -4.69

Product (Å), 18.0 kcal/mol from the start
C 1.36 -1.00 0.95
C 0.02 -0.50 1.37
C 0.11 -1.80 1.29
C 1.89 -0.88 -0.44
N -0.70 0.64 1.52
C -2.01 0.48 2.13
C 0.03 1.83 1.93
C 1.20 -0.63 -1.56
C -0.29 -0.36 -1.71
C -0.52 0.07 -3.12
C 0.55 -0.00 -3.92
S 2.01 -0.57 -3.13
H 2.16 -0.98 1.69
H -0.86 -1.27 -1.48
H -0.32 -2.78 1.31
H 2.96 -1.03 -0.53
H -2.60 1.37 1.95
H -1.94 0.31 3.21
H -2.51 -0.38 1.67
H 0.22 1.84 3.00
H 0.98 1.85 1.40
H -0.55 2.71 1.66
H -0.61 0.39 -0.99
H -1.49 0.40 -3.47
H 0.59 0.24 -4.97

Changing bonds at start, saddle and product (Å; atoms numbered as listed): C2-H14 1.09, 1.30, 3.08; C3-C4 1.49, 2.36, 2.65; C9-H14 2.80, 1.41, 1.09